Calculated reactions, lowest barriers found (gas phase, electronic energies; reactants and products apart; from a machine-learned potential, ±0.5 kcal/mol)

reactant: N#CCCC(=O)O.[N-]=[N+]=N
product: [N-]=[N+]=NC(=N)CCC(=O)O
barrier: 24 kcal/mol
reaction energy: -8 kcal/mol

reactant: N#CCCC(=O)O.[N-]=[N+]=N
product: O=C(O)CCc1nnn[nH]1
barrier: 29 kcal/mol
reaction energy: -27 kcal/mol

reactant: N#CCCC(=O)O.[N-]=[N+]=N
product: N#CCCC1(O)NN=NO1
barrier: 31 kcal/mol
reaction energy: 17 kcal/mol

reactant: N#CCCC(=O)O.[N-]=[N+]=N
product: N#N.O=C(O)CCC1=NN1
barrier: 45 kcal/mol
reaction energy: -8 kcal/mol

* * *

reactant: Br.C#CCCC#N
product: C#CCCC(=N)Br
barrier: 32 kcal/mol
reaction energy: -5 kcal/mol

reactant: Br.C#CCCC#N
product: C=C(Br)CCC#N
barrier: 34 kcal/mol
reaction energy: -33 kcal/mol

reactant: Br.C#CCCC#N
product: N=C1CC/C1=C/Br
barrier: 43 kcal/mol
reaction energy: -11 kcal/mol

reactant: Br.C#CCCC#N
product: N#CCC/C=C/Br
barrier: 45 kcal/mol
reaction energy: -31 kcal/mol

* * *

reactant: Br.N#CCS
product: N=C(Br)CS
barrier: 28 kcal/mol
reaction energy: -7 kcal/mol

reactant: Br.N#CCS
product: N#CCBr.S
barrier: 55 kcal/mol
reaction energy: 3 kcal/mol